Computed reactions, easiest found (electronic energies, gas phase; reactants and products apart; closed-shell steps only; from a machine-learned potential)

From COOCc1ccc(N)cc1.O=[O+][O-]

| product | barrier (kJ/mol) | reaction energy (kJ/mol) |
|---|---|---|
| COOCC1=C[C@@H]2OOO[C@]2(N)C=C1 | 30 ± 4 | -108 ± 4 |
| COOCC1=CC=C(N)[C@@H]2OOO[C@H]12 | 50 ± 9 | -113 ± 4 |
| COOC[C@@]12C=CC(N)=C[C@@H]1OOO2 | 55 ± 4 | -107 ± 4 |

From COOCc1ccncc1.O=[O+][O-]

| product | barrier (kJ/mol) | reaction energy (kJ/mol) |
|---|---|---|
| COOCC1=CC=N[C@@H]2OOO[C@H]12 | 54 ± 4 | -104 ± 4 |
| COOC[C@@]12C=CN=C[C@@H]1OOO2 | 59 ± 4 | -88 ± 4 |
| COOCc1ccnc(OOO)c1 | 127 ± 9 | -216 ± 4 |

From CCC(=O)/C(F)=C\N

| product | barrier (kJ/mol) | reaction energy (kJ/mol) |
|---|---|---|
| CC/C(O)=C(\F)C=N | 46 ± 2 | 28 ± 2 |

From C=C(C)C(CC)CN(C)C

| product | barrier (kJ/mol) | reaction energy (kJ/mol) |
|---|---|---|
| C=C.CC(C)=CCN(C)C | 250 ± 3 | 103 ± 3 |
| C[C@@H]1CCC[C@H]1CN(C)C | 447 ± 3 | -60 ± 3 |

From C=C(O)N(F)Br.C=C=C(C)CC

| product | barrier (kJ/mol) | reaction energy (kJ/mol) |
|---|---|---|
| C=C(C/C(O)=N/F)C(C)(Br)CC | 97 ± 9 | -336 ± 4 |
| C=C(O/C(C)=C(\C)CC)N(F)Br | 175 ± 4 | -123 ± 4 |
| C=C(OC(=C)N(F)Br)C(C)CC | 212 ± 4 | -116 ± 4 |

From C[C@@H]1CC[C@@](O)(CCl)[C@H](O)O1

| product | barrier (kJ/mol) | reaction energy (kJ/mol) |
|---|---|---|
| C[C@@H](O)CC[C@](O)(C=O)CCl | 193 ± 3 | 50 ± 3 |
| C[C@@H]1CC[C@](Cl)(CO)[C@H](O)O1 | 253 ± 3 | 14 ± 3 |
| C=CCCC(O)(CCl)C(O)O | 301 ± 3 | 68 ± 3 |
| C[C@@H]1CC/C(=C\Cl)[C@H](O)O1.O | 329 ± 3 | 76 ± 3 |
| C/C=C/CC(O)(CCl)C(O)O | 340 ± 3 | 70 ± 3 |

From C=C1NC1C=O.OC1COCS1

| product | barrier (kJ/mol) | reaction energy (kJ/mol) |
|---|---|---|
| C[C@@]1(O[C@@H]2COCS2)N[C@@H]1C=O | 179 ± 4 | -116 ± 4 |
| O=C[C@@H]1N[C@H]1CO[C@H]1COCS1 | 249 ± 4 | -101 ± 4 |

From C=C(C)/C(O)=C/OC

| product | barrier (kJ/mol) | reaction energy (kJ/mol) |
|---|---|---|
| COC1CC(C)=C1O | 162 ± 1 | 36 ± 1 |
| CC(C)=C(O)C1CO1 | 353 ± 2 | 15 ± 1 |